Computed reactions and their energies (gas phase, electronic energies; products apart, ions in contact; closed-shell steps only; from a machine-learned potential, ±0.5 kcal/mol)

Start: C=CC([Se]C)C(=O)OC

| product | reaction energy (kcal/mol) |
|---|---|
| C=C/C([Se]C)=C(/O)OC | 17.0 |
| C=CC(=C=O)[Se]C.CO | 35.2 |


Start: COC/C(C)=N/[OH2+]

| product | reaction energy (kcal/mol) |
|---|---|
| COC/C(C)=[NH+]/O | -32.5 |


Start: BNN(S)C=C=O

| product | reaction energy (kcal/mol) |
|---|---|
| BN[N+](=S)/C=C/[O-] | -10.6 |
| BN/N=C/C(=O)S | -39.9 |
| O=CC1BNN1S | -11.5 |
| BNC(=O)/C=N/S | -53.6 |


Start: C=CC/C(CCF)=N/[OH2+]

| product | reaction energy (kcal/mol) |
|---|---|
| C=CC[N+]#CCCF.O | -41.7 |
| C=CC/C(CCF)=[NH+]/O | -19.6 |